Computed activation energies (gas phase, electronic energies; closed-shell steps only; from a machine-learned potential)

reaction, barrier (kcal/mol)
COC1C[Si](C)(C)ON1 >> CO[Si](C)(C)C/C=[NH+]\[O-]  42.2 ± 0.6
COC1C[Si](C)(C)ON1 >> CO.C[Si]1(C)CC=NO1  54.0 ± 0.6
COC1C[Si](C)(C)ON1 >> CO[C@@H]1C[Si@@](C)(OC)N1  68.8 ± 2.1
COC1C[Si](C)(C)ON1 >> CO/C=N/O[Si](C)(C)C  78.7 ± 0.6
COC1C[Si](C)(C)ON1 >> C=[Si](C)ONC(C)OC  90.9 ± 0.6